Calculated reactions and barriers (electronic energies, gas phase; relative to the pair in contact; products in contact; ±0.7 kcal/mol)

reactant: N#C[CH2:1][O:2]C(F)(F)F.[Br-:3]
product: FC(F)(F)[O-:2].N#C[CH2:1][Br:3]
bonds: broken C1–O2; formed C1–Br3
barrier: 17.3 kcal/mol
reaction energy: 1.6 kcal/mol

reactant: N#[C:2][CH2:1]OC(F)(F)F.[Br-:3]
product: FC(F)(F)O[CH2:1][Br:3].N#[C-:2]
bonds: broken C1–C2; formed C1–Br3
barrier: 49.8 kcal/mol
reaction energy: 39.7 kcal/mol

reactant: FC(F)(F)[O:3][CH2:1]C#[N:2].[Br-:4]
product: C(=[CH2:1])=[N:2][Br:4].FC(F)(F)[O-:3]
bonds: broken C1–O3; formed N2–Br4
barrier: 53.9 kcal/mol
reaction energy: 45.0 kcal/mol

reactant: N#C[CH2:1]O[C:2](F)(F)[F:3].[Br-:4]
product: N#C[CH-:1]O[C:2](F)(F)[Br:4].[FH:3]
bonds: broken C1–H5, C2–F3; formed C2–Br4, F3–H5
barrier: 59.4 kcal/mol
reaction energy: 39.8 kcal/mol

reactant: N#CC[O:1][C:2](F)(F)F.[Br-:3]
product: F[C:2](F)(F)[Br:3].N#CC[O-:1]
bonds: broken O1–C2; formed C2–Br3
barrier: 83.8 kcal/mol
reaction energy: 61.0 kcal/mol